Reactions found by calculation (gas phase, electronic energies; products apart; closed-shell steps only)

CC1=N[C:1]2=NSC(F)(F)S[CH:2]12>>C/C1=[CH:2]/SC(F)(F)SN=[C:1]=N1
broken C1–C2
activation energy 1.50 ± 0.03 eV, ΔE -0.01 ± 0.03 eV

FC1(F)SN=C2C(S1)C([CH3:1])=[N:2]2>>FC1(F)SN=C2C(S1)C(=[CH2:1])[NH:2]2
broken C1–H3; formed N2–H3
activation energy 3.50 ± 0.03 eV, ΔE -0.04 ± 0.03 eV

FC1(F)SC2C([CH3:1])=NC2=[N:2]S1>>FC1(F)SC2C(=NC2=[CH2:1])[NH:2]S1
broken C1–H3; formed N2–H3
activation energy 3.71 ± 0.03 eV, ΔE +0.21 ± 0.03 eV


CC1O[Si](C)(C)SC(=[S:2])[CH2:1]1>>CC1O[Si](C)(C)SC([SH:2])=[CH:1]1
broken C1–H3; formed S2–H3
activation energy 2.39 ± 0.03 eV, ΔE +0.28 ± 0.03 eV

CC1O[Si](C)(C)[S:3][C:2](=S)[CH2:1]1>>CC(O[Si](C)(C)[SH:3])[CH:1]=[C:2]=S
broken C1–H4, C2–S3; formed S3–H4
activation energy 2.61 ± 0.03 eV, ΔE +0.96 ± 0.03 eV

C[Si]1(C)SC(=S)[CH2:2][CH:1](C)[O:3]1>>C[Si](C)(SC(=S)/[CH:2]=[CH:1]/C)[OH:3]
broken C1–O3, C2–H4; formed O3–H4
activation energy 2.67 ± 0.03 eV, ΔE +0.12 ± 0.03 eV

C[Si]1(C)SC(=S)C[CH:2]([CH3:1])[O:3]1>>C[Si](C)(SC(=S)C[CH:2]=[CH2:1])[OH:3]
broken C1–H4, C2–O3; formed O3–H4
activation energy 2.80 ± 0.03 eV, ΔE +0.36 ± 0.03 eV

CC1C[C:1](=[S:2])S[Si](C)([CH3:3])O1>>C[C@H]1C[C@@:1]2([SH:2])S[Si@@](C)(O1)[CH2:3]2
broken C3–H4; formed C1–C3, S2–H4
activation energy 3.39 ± 0.03 eV, ΔE +0.39 ± 0.03 eV


CO[C:1]1=C(O)[CH:2]([O:3][NH2:4])NNC1>>CO[CH:1]1CNN[CH:2]=C1O.[O:3]=[NH:4]
broken C2–O3, N4–H5; formed C1–H5
activation energy 2.53 ± 0.03 eV, ΔE +1.35 ± 0.09 eV

CO[C:1]1=[C:2](O)C(ON)[NH:3]NC1>>CO[C@H:1]1CN[N:3]2[C@@H](ON)[C@@:2]12O
broken N3–H4; formed C1–H4, C2–N3
activation energy 3.69 ± 0.03 eV, ΔE +0.85 ± 0.03 eV


CC1(C)C[C@@H:1]([OH:2])[CH2:3][C@H]1P>>CC1(C)C[CH:1]=[CH:3]C1P.[OH2:2]
broken C1–O2, C3–H4; formed O2–H4
activation energy 3.01 ± 0.03 eV, ΔE +0.51 ± 0.03 eV

CC1(C)[C@H](P)C[C@H:2]([OH:3])[CH2:1]1>>CC(C)(C(P)C[CH:2]=[O:3])[CH3:1]
broken C1–C2, O3–H4; formed C1–H4
activation energy 3.64 ± 0.03 eV, ΔE +0.36 ± 0.03 eV

CC1(C)C[C@@H](O)[CH2:1][C@H:2]1[PH2:3]>>CC(C)(CC(O)[CH3:1])[CH:2]=[PH:3]
broken C1–C2, P3–H4; formed C1–H4
activation energy 3.66 ± 0.03 eV, ΔE +0.67 ± 0.03 eV

CC1(C)C[C@@H:1]([OH:2])[CH2:3][C@H]1P>>CC(C)(C[CH:1]=[O:2])C(P)[CH3:3]
broken C1–C3, O2–H4; formed C3–H4
activation energy 3.69 ± 0.03 eV, ΔE +0.41 ± 0.03 eV


CC[CH:1]1C=C(N)C=[CH:2]1>>CC[C:1]1=CC(N)=C[CH2:2]1
broken C1–H3; formed C2–H3
activation energy 1.24 ± 0.03 eV, ΔE -0.11 ± 0.02 eV

CC[CH:1]1C=CC(N)=[CH:2]1>>CC[C:1]1=CC=C(N)[CH2:2]1
broken C1–H3; formed C2–H3
activation energy 1.37 ± 0.03 eV, ΔE -0.07 ± 0.02 eV

C[CH2:1][CH:2]1C=CC(N)=[CH:3]1>>C[CH2:1][CH:3]1C(N)=CC=[CH:2]1
broken C1–C2; formed C1–C3
activation energy 2.23 ± 0.02 eV, ΔE -0.01 ± 0.02 eV

NC1=C[CH:3]([CH2:2][CH3:1])C=[CH:4]1>>NC1=C[CH:3]=C[CH2:4]1.[CH2:1]=[CH2:2]
broken C1–H5, C2–C3; formed C4–H5
activation energy 2.53 ± 0.02 eV, ΔE +1.15 ± 0.02 eV

N[C:4]1=C[CH:3]([CH2:2][CH3:1])C=C1>>N[CH:4]1C=C[CH:3]=C1.[CH2:1]=[CH2:2]
broken C1–H5, C2–C3; formed C4–H5
activation energy 2.59 ± 0.02 eV, ΔE +1.49 ± 0.02 eV

NC1=[CH:3]C(C[CH3:1])[CH:2]=C1>>NC1=C[C@H:2]2[C@H](C[CH2:1]2)[CH2:3]1
broken C1–H4; formed C1–C2, C3–H4
activation energy 2.71 ± 0.09 eV, ΔE +0.24 ± 0.02 eV


CP(CN)[O:1][CH2:2][CH2:3]CO>>CP(CN)[OH:1].OC[CH:3]=[CH2:2]
broken O1–C2, C3–H4; formed O1–H4
activation energy 2.94 ± 0.03 eV, ΔE +0.58 ± 0.03 eV

CP(CN)OC[CH2:1][CH2:2][OH:3]>>CP(CN)OC[CH:1]=[CH2:2].[OH2:3]
broken C1–H4, C2–O3; formed O3–H4
activation energy 3.07 ± 0.03 eV, ΔE +0.54 ± 0.03 eV

C[P:1](OCCCO)[CH2:2][NH2:3]>>C[P:1](OCCCO)(=[CH2:2])[NH2:3]
broken C2–N3; formed P1–N3
activation energy 3.35 ± 0.03 eV, ΔE -0.15 ± 0.03 eV

C[P:1](CN)[O:2][CH2:3]CCO>>C[PH:1]CN.OCC[CH:3]=[O:2]
broken P1–O2, C3–H4; formed P1–H4
activation energy 3.38 ± 0.03 eV, ΔE +1.01 ± 0.03 eV

CP(CN)OC[CH2:1][CH2:2][OH:3]>>CP(CN)OC[CH3:1].[CH2:2]=[O:3]
broken C1–C2, O3–H4; formed C1–H4
activation energy 4.04 ± 0.03 eV, ΔE +0.79 ± 0.03 eV

NC[P:2](OCC[CH2:3]O)[CH3:1]>>NC[P:2]1OCC[CH:3]1O.[CH4:1]
broken C1–P2, C3–H4; formed C1–H4, P2–C3
activation energy 4.22 ± 0.03 eV, ΔE +0.15 ± 0.03 eV


CPS[B:1]1CN[CH2:2][CH:3]1[Br:4]>>CPS[B-:1]1([Br:4])C[NH+]=[CH:2][CH2:3]1
broken C2–H5, C3–Br4; formed B1–Br4, C3–H5
activation energy 1.21 ± 0.03 eV, ΔE -0.62 ± 0.03 eV

CP[S:1][B:2]1CNC[CH:3]1[Br:4]>>CP[S:1][CH:3]1CNC[B:2]1[Br:4]
broken S1–B2, C3–Br4; formed S1–C3, B2–Br4
activation energy 1.56 ± 0.03 eV, ΔE +0.05 ± 0.03 eV

CPS[B:1]1[CH2:2]NC[CH:3]1Br>>CPS/[B:1]=[C:3](\Br)CN[CH3:2]
broken B1–C2, C3–H4; formed C2–H4
activation energy 3.05 ± 0.03 eV, ΔE +1.92 ± 0.03 eV


CS[C:1]1=C(C)[O:2][C:3](C)([SH:4])CS1>>CS[CH:1](SC[C:3](C)=[S:4])C(C)=[O:2]
broken O2–C3, S4–H5; formed C1–H5
activation energy 1.55 ± 0.03 eV, ΔE +0.21 ± 0.03 eV

CSC1=C(C)[O:1][C:2](C)([SH:3])CS1>>CS/C(SC[C:2](C)=[S:3])=C(\C)[OH:1]
broken O1–C2, S3–H4; formed O1–H4
activation energy 1.89 ± 0.03 eV, ΔE +0.39 ± 0.03 eV

CSC1=C(C)[O:1][C:2](C)(S)[CH2:3]S1>>CS/C(S/[CH:3]=[C:2](/C)S)=C(\C)[OH:1]
broken O1–C2, C3–H4; formed O1–H4
activation energy 2.46 ± 0.04 eV, ΔE +0.38 ± 0.03 eV

CS[C:1]1=C(C)[O:2][C:3](C)(S)[CH2:4]S1>>CS[CH:1](S/[CH:4]=[C:3](\C)S)C(C)=[O:2]
broken O2–C3, C4–H5; formed C1–H5
activation energy 2.87 ± 0.03 eV, ΔE +0.30 ± 0.03 eV

CSC1=C(C)O[C:1](C)([SH:2])[CH2:3]S1>>CSC(S[CH3:3])=C(C)O[C:1](C)=[S:2]
broken C1–C3, S2–H4; formed C3–H4
activation energy 3.57 ± 0.03 eV, ΔE +0.48 ± 0.04 eV